Calculated reactions (gas phase, electronic energies; closed-shell steps only)

**CCC(CC)C(C)=C=O**
* CC[C@@H]1[C@H](C)[C@]1(C)C=O, barrier 57.4 ± 0.4 kcal/mol
* CC[C@@H]1CCC(=O)[C@H]1C, barrier 62.0 ± 0.4 kcal/mol
* C=C.CC/C=C(/C)C=O, barrier 65.3 ± 0.4 kcal/mol  (loss of ethylene)
* C/C=C/CC.CC#CO, barrier 70.0 ± 0.4 kcal/mol
* CCC1(CC)C(C)=C1O, barrier 94.7 ± 0.4 kcal/mol
* CCC(C)CC(C)=C=O, barrier 112.9 ± 0.4 kcal/mol
* C/C=C/C(C)=C=O.CC, barrier 116.5 ± 0.4 kcal/mol  (loss of ethane)

**NO[C@@]12C[C@@H]1CO2**
* N.O=C1C=CCO1, barrier 28.1 ± 2.1 kcal/mol  (loss of ammonia)
* C=CCC(=O)ON, barrier 28.4 ± 0.5 kcal/mol
* C[C@@H]1CO[C@]12NO2, barrier 61.7 ± 0.5 kcal/mol
* NOC1=CC1CO, barrier 62.1 ± 0.5 kcal/mol